Isomers by computed energy, kcal/mol (gas phase, electronic energies; best shapes found; machine-learned potential, ±0.5 kcal/mol)

C=C/C=C(/BN=C)CC(=O)F < C=NBC1=CC(F)OC(C)=C1 < C=NBC1=CC(=C)OC(F)C1 < C=NB=C1C=C(C)OC(F)C1 < C=NBC(=C/C(=C)O)/C=C/F
0.0, 1.4, 4.2, 19.9, 26.5

NC(F)(S)OC(=O)O < OC(O)(O)NC(F)=S < OC1(O)NC(F)(S)O1
0.0, 4.2, 22.4

C=C1C=C(F)SS1 < FC(=S)/C=C/C=S < FC(=S)/C=C\C=S < F/C(S)=C/C=C=S < FC(=S)C1CC1=S < F/C(S)=C1\CC1=S
0.0, 8.0, 10.1, 21.6, 27.4, 41.0

C[C@@H]1CC=N[Si@@H]1P < CC1CC=NP[SiH2]1 < CC1CCN=P[SiH2]1 < CC1CC=[NH+][P-][SiH2]1 < C=CNP[SiH2]C=C < CCC/C=N\P=[SiH2]
0.0, 14.5, 22.6, 24.8, 34.3, 42.1

C/C(N)=C(\S)C=O < CC(N)C(=S)C=O < CC(=[NH2+])/C([S-])=C\O < C[C@@H]1N[C@]1(S)C=O < C[C@@H]1N[C@H](O)C1=S
0.0, 15.6, 23.4, 27.1, 27.6

O=C1[C@@H]2COBN1C[C@H]2O < O=C1[BH-]2N3CC(O)C1C[O+]23 < O=C[BH-]1N2CC(O)=CC[O+]12
0.0, 73.4, 95.6